Lowest calculated barriers found (gas phase, no zero-point energy; reactants and products apart; closed-shell steps only)

Start: CC(C)/N=C/F.CC([SiH3])(P)S

| product | barrier (eV) | reaction energy (eV) | kind |
|---|---|---|---|
| CC(C)N[C@H](F)S[C@](C)([SiH3])P | 1.36 ± 0.03 | -0.59 ± 0.03 | addition |
| CC(C)N(CF)PC(C)([SiH3])S | 2.43 ± 0.03 | -1.01 ± 0.03 | addition |
| CC(C)N(CF)SC(C)([SiH3])P | 2.64 ± 0.09 | -0.27 ± 0.03 | addition |

Start: CCC(C)(OC)/C(=C/N)OC

| product | barrier (eV) | reaction energy (eV) | kind |
|---|---|---|---|
| C=O.CC/C(C)=C(/CN)OC | 2.11 ± 0.04 | 0.74 ± 0.03 | loss of formaldehyde |

Start: C=C(OC)C(C)/C=C\C

| product | barrier (eV) | reaction energy (eV) | kind |
|---|---|---|---|
| C/C=C\C(C)=C(\C)OC | 3.44 ± 0.02 | 0.08 ± 0.02 | [1,3] hydrogen shift |

Start: C[SiH2][C@H]1NO[C@H]1N(C#N)CCl

| product | barrier (eV) | reaction energy (eV) | kind |
|---|---|---|---|
| C[SiH2]N[C@H]1O[C@H]1N(C#N)CCl | 1.80 ± 0.09 | -2.16 ± 0.03 |  |